Calculated reactions, lowest barriers found (gas phase, no zero-point energy; products apart)

product, reaction energy, barrier (kcal/mol)

Reactions of CN(C)C1(C)CNN1S
CN(C)C1(C)C[NH2+]N1[S-]	19.6 ± 0.6	30.5 ± 0.6
C/C(=N/S)N(C)C.C=N	-13.2 ± 0.6	40.5 ± 2.1
CN(C)C1(C)CN=N1.S	4.5 ± 0.6	43.4 ± 2.1

* * *

Reactions of CC(=S)ON(C)C
C=NC.CC(=O)S	-22.4 ± 0.5	32.9 ± 0.5
CC(=O)SN(C)C	-34.5 ± 0.5	36.5 ± 2.1
C=C(S)ON(C)C	14.7 ± 0.5	59.9 ± 0.5